Substituent effects on [R]C(CO)CC#N (loss of formaldehyde), calculated (electronic energies, gas phase; closed-shell steps only; lowest routes found; ±0.03 eV)

R = bromo: N#CCC(Br)CO → C=O.N#CCCBr

barrier, eV
N#CCC([SiH3])CO → C=O.N#CCC[SiH3]: 4.01
CC(C)C(CO)CC#N → C=O.CC(C)CCC#N: 4.07
N#CCC(CO)C1CC1 → C=O.N#CCCC1CC1: 4.12
CC#CC(CO)CC#N → C=O.CC#CCCC#N: 4.14
N#CCC(Br)CO → C=O.N#CCCBr: 4.30